Calculated reactions (gas phase, no zero-point energy; relative to separate molecules; closed-shell steps only)

reaction, barrier (kcal/mol)
CC(N)/C=C1/CCO1 >> C=C.CC(N)C=C=O  59.2 ± 0.6
CC(N)/C=C1/CCO1 >> C=C/C=C1/CCO1.N  71.8 ± 0.6
CC(N)/C=C1/CCO1 >> C=C=CC(C)N.C=O  74.3 ± 0.6
N/C=C/S >> NC1CS1  43.2 ± 0.3
N/C=C/S >> NCC=S  59.8 ± 0.3
N/C=C/S >> [NH3+]/C=[C-]/S  66.5 ± 0.3
N/C=C/S >> N=CC=S.[H][H]  86.0 ± 0.3
Br[C@]12N[C@H]1NO2.C/C(N=O)=N/S >> CC(=[N+]=S)N([O-])N[C@@H]1N[C@@]1(O)Br  21.3 ± 2.2
CC[C@H](OC)[C@@H]1O[C@@H]2C[C@H]12 >> CCC(/C=C\CC=O)OC  41.7 ± 2.0
CC[C@H](OC)[C@@H]1O[C@@H]2C[C@H]12 >> CCC(/C=C/CC=O)OC  47.6 ± 0.4
CC[C@H](OC)[C@@H]1O[C@@H]2C[C@H]12 >> C1=CC1.CCC(C=O)OC  67.0 ± 2.0
CC[C@H](OC)[C@@H]1O[C@@H]2C[C@H]12 >> CC/C(=C/[C@H]1C[C@H]1O)OC  67.4 ± 0.5
CC[C@H](OC)[C@@H]1O[C@@H]2C[C@H]12 >> C/C=C/[C@@H]1O[C@@H]2C[C@@H]21.CO  69.6 ± 0.4
CC[C@H](OC)[C@@H]1O[C@@H]2C[C@H]12 >> CC[C@H](OC)[C@H](O)C1C=C1  76.3 ± 2.0
C=C1OC=C1Br >> C=C=C(Br)C=O  27.8 ± 0.4
CC1(C=N)CCSC1=O >> CC1(C([O-])=S)C=[NH+]CC1  70.5 ± 0.6
CC1(C=N)CCSC1=O >> C[C@]12C=N[C@@]1(O)SCC2  76.2 ± 2.1
CC1(C=N)CCSC1=O >> CC(C=N)(C=O)CC=S  79.9 ± 0.6
CC1(C=N)CCSC1=O >> C#N.CC1CCSC1=O  97.2 ± 0.8